Calculated reaction path (electronic energies, gas phase; ±0.7 kcal/mol)

CC(=O)C1=C2CCC(CC1)N2 → C=CCCC(=N)C(=C)C(C)=O

24
reactant, positions in Å
C -2.1 2.1 0.2
C -0.7 1.7 0.8
O -0.4 2.1 1.9
C 0.2 1.1 -0.1
C -0.1 0.1 -1.0
C -1.2 -0.9 -0.7
C -0.3 -1.9 0.1
C 1.2 -1.5 -0.3
C 1.9 -0.5 0.7
C 1.7 1.0 0.3
N 1.0 -0.6 -1.5
H -2.2 3.2 0.1
H -2.9 1.8 1.0
H -2.3 1.6 -0.7
H -2.0 -0.6 -0.1
H -1.6 -1.4 -1.6
H -0.4 -1.8 1.2
H -0.5 -2.9 -0.2
H 1.8 -2.3 -0.5
H 3.0 -0.7 0.7
H 1.5 -0.7 1.7
H 2.3 1.2 -0.5
H 1.9 1.6 1.1
H 0.6 -1.2 -2.3

24
transition state, 40.9 kcal/mol above the reactant
C -2.1 2.0 0.3
C -0.7 1.6 0.8
O -0.4 1.7 2.0
C 0.3 1.1 -0.2
C -0.1 0.1 -1.2
C -1.1 -0.9 -0.8
C -0.3 -1.8 0.2
C 1.2 -1.6 0.1
C 1.9 -0.6 0.8
C 1.6 1.0 0.2
N 0.9 -0.2 -2.0
H -2.1 3.1 0.3
H -2.8 1.6 1.1
H -2.3 1.6 -0.7
H -2.0 -0.5 -0.3
H -1.4 -1.5 -1.7
H -0.6 -1.5 1.2
H -0.6 -2.9 0.1
H 1.8 -2.3 -0.6
H 2.9 -0.7 0.9
H 1.4 -0.5 1.8
H 2.3 1.0 -0.6
H 1.9 1.7 1.0
H 0.6 -1.0 -2.6

24
product, +3.2 kcal/mol relative to the reactant
C -2.3 2.0 -0.0
C -1.0 1.7 0.7
O -0.9 1.9 1.9
C 0.2 1.3 -0.1
C 0.0 0.2 -1.1
C -0.8 -1.0 -0.7
C -0.2 -1.7 0.5
C 1.2 -2.2 0.3
C 2.3 -1.8 1.0
C 1.4 1.8 0.2
N 0.6 0.4 -2.2
H -2.4 3.1 -0.1
H -3.1 1.7 0.6
H -2.3 1.5 -1.0
H -1.8 -0.7 -0.5
H -0.8 -1.7 -1.5
H -0.2 -1.0 1.4
H -0.8 -2.5 0.8
H 1.4 -2.9 -0.5
H 3.3 -2.1 0.7
H 2.2 -1.1 1.8
H 2.2 1.5 -0.4
H 1.5 2.5 1.0
H 0.5 -0.4 -2.8

Bond lengths, start to saddle to product (Å; atoms in order): C8-N11 1.49, 2.55, 3.62; C9-C10 1.56, 1.78, 3.76


NS/C(O[SiH3])=C1/CN1 → N.[SiH3]OC(=S)C1=NC1 (loss of ammonia)

16
reactant, positions in Å
N -0.4 1.4 2.6
S 1.0 1.6 1.5
C 0.5 0.6 0.2
O 1.1 1.0 -1.0
Si 1.4 -0.1 -2.2
C -0.4 -0.5 0.2
C -1.2 -1.4 -0.4
N -1.1 -1.2 1.1
H -0.1 0.9 3.4
H -0.8 2.3 2.8
H 2.3 0.6 -3.1
H 0.2 -0.5 -2.9
H 2.1 -1.3 -1.6
H -2.1 -1.1 -0.9
H -0.9 -2.4 -0.7
H -1.9 -0.7 1.5

16
transition state, 31.5 kcal/mol above the reactant
N -0.6 0.8 2.3
S 1.0 0.3 1.6
C 0.5 -0.1 0.0
O 0.9 0.7 -1.1
Si 2.1 0.2 -2.0
C -0.7 -0.8 0.0
C -2.0 -1.1 -0.4
N -1.5 -1.2 1.0
H -0.5 0.8 3.3
H -0.9 1.7 2.0
H 2.4 1.2 -3.0
H 1.9 -1.2 -2.6
H 3.3 0.0 -1.1
H -2.7 -0.3 -0.6
H -2.2 -2.0 -0.9
H -1.2 -0.0 1.8

16
product, -11.2 kcal/mol relative to the reactant
N -0.8 1.3 1.7
S 1.6 -1.4 1.1
C 0.5 -0.9 -0.1
O 0.8 -0.1 -1.1
Si 2.4 0.5 -1.3
C -0.9 -1.2 -0.0
C -2.2 -1.2 -0.6
N -1.7 -1.8 0.7
H 0.1 1.4 2.2
H -1.4 2.1 2.0
H 2.2 1.3 -2.6
H 3.3 -0.6 -1.5
H 2.7 1.4 -0.2
H -2.8 -0.3 -0.5
H -2.5 -1.9 -1.4
H -1.2 0.5 2.2

Changing bonds at start, saddle and product (Å; atoms numbered as listed): N1-S2 1.70, 1.84, 3.64; N8-H16 1.01, 1.45, 2.76; N1-H16 2.80, 1.18, 1.01


COCCC(=O)[NH2+]C(C)=O → COC/C=C(/O)[NH2+]C(C)=O ([1,3] hydrogen shift)

22
reactant, positions in Å
C -0.4 -0.6 -1.5
C -0.9 -1.4 -0.4
O -1.6 -2.4 -0.4
N -0.5 -0.9 1.0
C 1.1 -0.3 -1.4
O 1.3 0.5 -0.3
C 2.7 0.9 -0.2
H -0.9 0.3 -1.5
H -0.6 -1.2 -2.4
H -0.3 -1.7 1.6
H 0.3 -0.3 0.9
H 1.4 0.3 -2.3
H 1.7 -1.2 -1.4
H 2.8 1.5 0.8
H 3.4 0.1 -0.1
H 2.9 1.5 -1.0
C -2.1 1.1 1.0
C -1.7 -0.1 1.7
O -2.0 -0.5 2.8
H -2.8 1.7 1.6
H -1.3 1.7 0.7
H -2.7 0.8 0.1

22
transition state, 75.7 kcal/mol above the reactant
C -0.3 -0.8 -1.5
C -0.9 -1.3 -0.3
O -1.8 -2.2 -0.5
N -0.5 -0.9 1.0
C 1.1 -0.2 -1.5
O 1.3 0.4 -0.2
C 2.6 1.0 -0.2
H -1.1 -0.4 -2.2
H -1.1 -2.0 -1.7
H -0.4 -1.8 1.6
H 0.4 -0.4 0.9
H 1.1 0.6 -2.3
H 1.8 -0.9 -1.8
H 2.8 1.4 0.8
H 3.4 0.3 -0.4
H 2.7 1.8 -0.9
C -1.9 1.2 1.1
C -1.6 -0.1 1.8
O -2.0 -0.5 2.8
H -2.6 1.8 1.7
H -1.0 1.8 1.0
H -2.3 1.0 0.1

22
product, +6.4 kcal/mol relative to the reactant
C -0.1 -0.8 -1.5
C -0.8 -1.2 -0.5
O -2.0 -1.9 -0.5
N -0.5 -0.9 0.9
C 1.2 0.0 -1.4
O 1.5 0.4 -0.1
C 2.7 1.1 0.1
H -0.4 -1.0 -2.5
H -2.2 -2.2 -1.4
H -0.4 -1.8 1.4
H 0.4 -0.4 0.9
H 1.1 0.9 -2.1
H 2.0 -0.6 -1.8
H 2.8 1.3 1.1
H 3.5 0.4 -0.2
H 2.8 2.0 -0.6
C -2.0 1.1 0.9
C -1.6 -0.1 1.7
O -1.9 -0.5 2.7
H -2.7 1.7 1.6
H -1.2 1.7 0.6
H -2.6 0.8 0.0

Bond lengths, start to saddle to product (Å; atoms in order): C1-H9 1.09, 1.50, 2.56; O3-H9 2.57, 1.35, 0.96